Calculated reaction energies (gas phase, electronic energies; reactants and products apart; closed-shell steps only)

Reactant: C1N=NSCN1
Product: C=[NH+]C[S-].N#N
Reaction energy: -70 ± 2 kJ/mol

Reactant: C1N=NSCN1
Product: C=N.C=NN=S
Reaction energy: 199 ± 2 kJ/mol

Reactant: C1N=NSCN1
Product: C=NCNN=S
Reaction energy: 60 ± 2 kJ/mol

Reactant: C=CSCCBr.CP/C(O)=N\O
Product: CPC(=O)N(O)C(C)SCCBr
Reaction energy: -102 ± 4 kJ/mol

Reactant: C=CSCCBr.CP/C(O)=N\O
Product: CP[C@@](O)(N=O)[C@H](C)SCCBr
Reaction energy: -26 ± 4 kJ/mol

Reactant: C=CSCCBr.CP/C(O)=N\O
Product: CP[C@@](O)(N=O)[C@@H](C)SCCBr
Reaction energy: -38 ± 4 kJ/mol

Reactant: C=CSCCBr.CP/C(O)=N\O
Product: CPC(O)(CCSCCBr)N=O
Reaction energy: -20 ± 4 kJ/mol

Reactant: C=CSCCBr.CP/C(O)=N\O
Product: CP/C(=N\O)OCCSCCBr
Reaction energy: -47 ± 4 kJ/mol

Reactant: F/C=C1/CCPS1
Product: FC1PCCC1=S
Reaction energy: 57 ± 2 kJ/mol

Reactant: F/C=C1/CCPS1
Product: FC=C=CCPS
Reaction energy: 143 ± 2 kJ/mol

Reactant: F/C=C1/CCPS1
Product: F/C=C1/CC=PS1.[H][H]
Reaction energy: 138 ± 2 kJ/mol

Reactant: NC1=CC(N)(Cl)[SH+][BH2-]1
Product: N/C([BH2-]S)=C/C(=[NH2+])Cl
Reaction energy: -65 ± 2 kJ/mol

Reactant: NC1=CC(N)(Cl)[SH+][BH2-]1
Product: NC1(Cl)CC(=[NH2+])[BH2-]S1
Reaction energy: -53 ± 2 kJ/mol

Reactant: NC1=CC(N)(Cl)[SH+][BH2-]1
Product: BSC(N)(Cl)/C=C/N
Reaction energy: -16 ± 2 kJ/mol

Reactant: CB1C/C1=C\Br
Product: C=C1B(C)C1Br
Reaction energy: 12 ± 2 kJ/mol

Reactant: CB1C/C1=C\Br
Product: C=BC/C=C\Br
Reaction energy: 10 ± 2 kJ/mol

Reactant: CB1C/C1=C\Br
Product: C=B/C(C)=C/Br
Reaction energy: -10 ± 2 kJ/mol

Reactant: O=C=C1O[C@@H]2O[C@H]12
Product: O=C=CC=O.[C-]#[O+]
Reaction energy: -281 ± 1 kJ/mol